Computed reactions, easiest found (electronic energies, gas phase; products apart; ±0.018 eV)

reactant: C#CCCOC(=O)OCC
product: C#CC=C.CCOC(=O)O
reaction energy: +0.60 eV
barrier: 2.13 eV

reactant: C#CCCOC(=O)OCC
product: C#CCCOC(=O)O.C=C
reaction energy: +0.79 eV
barrier: 2.23 eV

reactant: C#CCCOC(=O)OCC
product: C#CCCOCC.O=C=O
reaction energy: -0.03 eV
barrier: 2.95 eV

reactant: C#CCCOC(=O)OCC
product: CCO/C=C1/CCOC1=O
reaction energy: -0.69 eV
barrier: 3.40 eV

reactant: C#CCCOC(=O)OCC
product: CCOC(=O)OC=C1CC1
reaction energy: +0.25 eV
barrier: 3.69 eV

reactant: C#CCCOC(=O)OCC
product: CCOC1OC=C=CCO1
reaction energy: +1.83 eV
barrier: 3.71 eV

reactant: C#CCCOC(=O)OCC
product: C#CCCOC(C)=O.C=O
reaction energy: +1.04 eV
barrier: 4.84 eV

reactant: C#CCCOC(=O)OCC
product: C#CC(C)OC(=O)OCC
reaction energy: +0.04 eV
barrier: 5.51 eV